Partners for CS/C=C/CCl: lowest calculated barriers found (gas phase, no zero-point energy; relative to the pair in contact; products in contact; ±0.6 kcal/mol)

- chloride → C=CC(Cl)SC.[Cl-] (barrier 24 kcal/mol, reaction energy 2 kcal/mol)
- acetylium → CC(=O)[S+](C)/C=C/CCl (barrier 0 kcal/mol, reaction energy -15 kcal/mol)
- methoxide → CO.CS/[C-]=C/CCl (barrier 2 kcal/mol, reaction energy 0 kcal/mol)
- methaniminium → C=C/C=[S+]/C.NCCl (barrier 5 kcal/mol, reaction energy -3 kcal/mol)
- methanethiolate → CS/C=C/CSC.[Cl-] (barrier 11 kcal/mol, reaction energy -26 kcal/mol)
- cyanomethanide → C=CC(CC#N)SC.[Cl-] (barrier 14 kcal/mol, reaction energy -51 kcal/mol)